Computed reactions and their energies (gas phase, electronic energies; products apart; machine-learned potential, ±0.5 kcal/mol)

Reactions of C[SiH2]C(Cl)N(C)S

| product | reaction energy (kcal/mol) |
|---|---|
| CN(S)C[SiH](C)Cl | -33.9 |
| C/[N+]([S-])=C/[SiH](C)Cl.[H][H] | -4.5 |